Calculated reaction path (electronic energies, gas phase; from a machine-learned potential, ±0.8 kcal/mol)

CS(=O)(=O)C/C(O)=C/B(O)O → C=S(C)(=O)O.O=C=CB(O)O

Start (Å)
C 0.577 0.738 -1.224
C -0.295 -0.120 -0.677
O -0.140 -1.467 -0.822
C -1.519 0.313 0.073
B 1.844 0.311 -2.024
O 2.204 -0.986 -2.220
O 2.628 1.300 -2.541
S -1.613 -0.371 1.714
C -0.187 0.260 2.535
O -1.444 -1.798 1.561
O -2.783 0.135 2.359
H 0.356 1.790 -1.099
H -0.620 -1.923 -0.112
H -1.573 1.395 0.154
H -2.432 -0.060 -0.398
H 1.568 -1.587 -1.820
H 3.377 0.936 -3.016
H -0.264 1.342 2.594
H 0.703 -0.048 1.994
H -0.203 -0.177 3.529

Saddle point (Å), 62 kcal/mol above the start
C 0.982 0.730 -1.201
C 0.748 -0.497 -0.784
O 0.546 -1.656 -0.762
C 0.587 -0.042 1.783
B 1.081 0.957 -2.730
O 0.972 -0.030 -3.671
O 1.281 2.233 -3.157
S -0.817 -0.725 2.268
C -2.098 0.198 1.484
O -0.871 -2.140 1.569
O -1.221 -0.982 3.619
H 1.106 1.519 -0.482
H -0.389 -2.105 0.720
H 0.568 1.028 1.954
H 1.450 -0.565 2.184
H 0.855 -0.913 -3.323
H 1.336 2.279 -4.114
H -3.032 -0.295 1.738
H -1.936 0.232 0.412
H -2.079 1.200 1.908

Product (Å), 61 kcal/mol from the start
C 1.071 0.506 -1.407
C 0.872 -0.724 -1.001
O 0.678 -1.843 -0.741
C 0.604 0.031 2.012
B 1.008 0.887 -2.905
O 0.782 0.010 -3.930
O 1.188 2.198 -3.211
S -0.820 -0.630 2.419
C -2.046 0.280 1.535
O -0.870 -2.076 1.751
O -1.312 -0.879 3.744
H 1.294 1.227 -0.635
H -0.324 -2.067 0.950
H 0.544 1.111 1.985
H 1.450 -0.408 2.528
H 0.682 -0.907 -3.676
H 1.146 2.352 -4.157
H -2.982 -0.251 1.690
H -1.792 0.341 0.482
H -2.104 1.269 1.981

Bond lengths, start to saddle to product (Å; atoms in order): C2–C4 1.50, 2.61, 3.12; O3–H13 0.97, 1.81, 1.98; O10–H13 1.87, 0.98, 0.97